Isomers by computed energy, kcal/mol (electronic energies, gas phase; best shapes found; ±0.7 kcal/mol)

C=C1C(C)=N[C@@H]2S[C@H]12 < C=C1C=CN2SC12C < C=C1[C@@H]2C=N[C@@]1(C)S2
0.0, 18.0, 27.7

CO/C(C)=C/PO < COC(C)(P)C=O < CO[C@@]1(C)P[C@@H]1O
0.0, 18.1, 25.6

CO/N=C1\NSCC1CO < CN1SCC(CO)/C1=N/O < CONC1=C(CO)CSN1
0.0, 0.1, 19.4

CC[C@@]1([C@@H](C)N)OC[C@H](Cl)O1 < CC/C(OC(Cl)CO)=C(/C)N < [CH2-]/C([NH3+])=C(/CC)OC(Cl)CO
0.0, 14.5, 80.2

C[C@H]1C[C@H](O)[Si@H](OC=O)C1 < C[C@@]1(C=O)C[C@H](O)[Si@H](O)C1 < C[C@@]12C[C@H](O)[Si@@H](C1)O[C@@H]2O < CC1(C)C[Si@H](C=O)O[C@@H]1O < C[C@]1(C(=O)O)C[SiH2][C@@H](O)C1 < C[C@@]12C[C@H](O)[Si-](C1)[OH+][C@@H]2O
0.0, 4.1, 12.1, 15.4, 26.2, 55.6

N#Cc1ccc(/C=C\CBr)cc1 < N#CC1=CC/C(=C\C=C/Br)C=C1 < N#CC1=CC/C(=C\C=C\Br)C=C1
0.0, 27.5, 28.0